Calculated start, saddle point and product (gas phase, electronic energies; machine-learned potential, ±1.6 kJ/mol)

C/C=C/CF → C=CC(C)F ([1,3] shift of a group)

12
reactant, positions in Å
C -0.5 -0.4 0.3
C 0.5 0.4 -0.3
C 1.0 1.6 0.3
C -1.0 -1.6 -0.4
F -0.8 -2.7 0.4
H -0.9 -0.1 1.2
H 0.9 0.1 -1.3
H 0.6 1.9 1.3
H 0.9 2.5 -0.4
H 2.1 1.6 0.4
H -2.1 -1.5 -0.5
H -0.6 -1.7 -1.3

12
transition state, 260 kJ/mol above the reactant
C -1.0 -0.0 -0.0
C 0.3 0.3 -0.3
C 1.1 1.3 0.4
C -1.3 -1.3 -0.5
F 0.7 -1.7 0.1
H -1.5 0.4 0.9
H 0.7 -0.0 -1.3
H 0.6 1.6 1.4
H 1.2 2.2 -0.2
H 2.1 0.9 0.6
H -2.0 -1.9 0.0
H -0.9 -1.6 -1.4

12
product, -6 kJ/mol relative to the reactant
C -0.8 -0.5 0.2
C 0.7 -0.2 0.0
C 1.1 1.2 0.3
C -1.6 -0.9 -0.7
F 1.4 -1.1 0.9
H -1.2 -0.3 1.2
H 1.0 -0.6 -1.0
H 0.8 1.5 1.3
H 0.6 1.9 -0.4
H 2.1 1.3 0.2
H -2.7 -1.1 -0.6
H -1.2 -1.1 -1.7

Changing bonds at start, saddle and product (Å; atoms numbered as listed): C4-F5 1.39, 2.09, 3.41; C2-F5 3.41, 2.11, 1.40